Easiest reactions found, calculated (electronic energies, gas phase; relative to separate molecules; products apart, ions in contact; closed-shell steps only; from a machine-learned potential)

From COC/N=C1\CO1

| product | barrier (eV) | reaction energy (eV) | kind |
|---|---|---|---|
| CO/C=N/C(C)=O | 1.44 ± 0.02 | -2.23 ± 0.02 |  |

From O=C(O)CCOB(O)O

| product | barrier (eV) | reaction energy (eV) | kind |
|---|---|---|---|
| OB1OCCC(O)(O)O1 | 1.43 ± 0.03 | 0.14 ± 0.03 |  |
| O=C1CCO1.OB(O)O | 2.16 ± 0.03 | 1.30 ± 0.03 |  |
| CCOB(O)O.O=C=O | 3.28 ± 0.03 | -0.27 ± 0.03 | loss of carbon dioxide |
| O=CCC(=O)O.OBO | 3.33 ± 0.03 | 2.11 ± 0.03 |  |
| OB(O)OCC=C(O)O | 3.34 ± 0.03 | 0.99 ± 0.03 | [1,3] hydrogen shift |
| O.O=C=CCOB(O)O | 3.43 ± 0.03 | 1.61 ± 0.03 | loss of water |

From N#[N+]CB(O)O

| product | barrier (eV) | reaction energy (eV) | kind |
|---|---|---|---|
| N#N.OB1C[OH+]1 | 1.30 ± 0.02 | 1.24 ± 0.02 | loss of nitrogen |

From C=C1CC(Cl)CCN1C

| product | barrier (eV) | reaction energy (eV) | kind |
|---|---|---|---|
| C=C1C=CCCN1C.Cl | 2.48 ± 0.03 | 0.70 ± 0.03 | loss of hydrogen chloride |
| C=C1CC=CCN1C.Cl | 2.57 ± 0.03 | 0.91 ± 0.03 | loss of hydrogen chloride |
| C=C1C(CCl)CCN1C | 3.08 ± 0.03 | 0.12 ± 0.03 |  |
| C=CC(Cl)C/C(C)=N/C | 3.19 ± 0.03 | 0.70 ± 0.03 |  |
| C=C1CC(Cl)CC[NH+]1[CH2-] | 3.93 ± 0.03 | 2.85 ± 0.03 | [1,2] hydrogen shift |

From CC1CCSO1.ClCC1C=C1Br

| product | barrier (eV) | reaction energy (eV) | kind |
|---|---|---|---|
| C[C@]1([C@@]2(Br)C[C@@H]2CCl)CCSO1 | 2.37 ± 0.04 | -2.37 ± 0.04 | addition |
| C[C@H]1C[C@H]([C@]2(Br)C[C@H]2CCl)SO1 | 3.16 ± 0.04 | -2.25 ± 0.04 | addition |

From C=C1CCC=N1.O=NC1(Br)C=N1

| product | barrier (eV) | reaction energy (eV) | kind |
|---|---|---|---|
| O=N[C@]1(Br)[C@@H]2CC3=N[C@H](CC3)N21 | 1.06 ± 0.04 | 0.57 ± 0.04 | [4+2] cycloaddition |
| O=N[C@]1(Br)[C@H]2CC3=N[C@@H](CC3)N21 | 1.28 ± 0.04 | 0.72 ± 0.04 | [4+2] cycloaddition |
| O=NC1(Br)CN1CC1=CCC=N1 | 1.40 ± 0.04 | -1.13 ± 0.04 | addition |
| O=N[C@]1(Br)[C@@H]2[C@H]3CCC(=N3)CN21 | 1.44 ± 0.04 | 0.35 ± 0.04 | [4+2] cycloaddition |

From C#CN(C)CN.O=C1NCCO1

| product | barrier (eV) | reaction energy (eV) | kind |
|---|---|---|---|
| C#CN(C)CN.O=C=NCCO | 1.56 ± 0.04 | 0.63 ± 0.04 |  |

From FC1=C[C@H](Br)[C@@H](Cl)O1

| product | barrier (eV) | reaction energy (eV) | kind |
|---|---|---|---|
| F[C@@]1(Br)C=C[C@@H](Cl)O1 | 1.49 ± 0.02 | -0.08 ± 0.02 | [1,3] shift of a group |
| O=C(F)/C=C\C(Cl)Br | 1.72 ± 0.02 | -0.44 ± 0.02 |  |
| O=C(F)[C@H]1[C@H](Cl)[C@H]1Br | 2.14 ± 0.09 | -0.09 ± 0.02 | [1,3] shift of a group |
| Cl.Fc1cc(Br)co1 | 2.30 ± 0.02 | 0.40 ± 0.02 | loss of hydrogen chloride |

From O=C=C1C(=O)C(=O)C1=S

| product | barrier (eV) | reaction energy (eV) | kind |
|---|---|---|---|
| O=C1SC2=C1C(=O)C2=O | 1.08 ± 0.03 | 0.93 ± 0.03 | ring closure (ring of 4) |

From CC[C@]1(O)[C@@H](C)N1S

| product | barrier (eV) | reaction energy (eV) | kind |
|---|---|---|---|
| CCC(O)/C(C)=N/S | 2.21 ± 0.03 | -0.77 ± 0.02 |  |

From N#[N+]CCF

| product | barrier (eV) | reaction energy (eV) | kind |
|---|---|---|---|
| C[CH+]F.N#N | 0.64 ± 0.02 | -0.34 ± 0.02 | loss of nitrogen |
| C1C[F+]1.N#N | 1.42 ± 0.02 | 0.95 ± 0.02 | loss of nitrogen |
| C=C[N+]#N.F | 2.43 ± 0.02 | 0.10 ± 0.02 | loss of hydrogen fluoride |

From C1=C2CCC(CS1)C2

| product | barrier (eV) | reaction energy (eV) | kind |
|---|---|---|---|
| C=CCCC(=C)C=S | 1.75 ± 0.02 | 0.33 ± 0.02 |  |
| C=C1CCC(C=S)C1 | 3.33 ± 0.09 | -0.23 ± 0.02 |  |